O=C(Cl)Cc1cccs1 with 5 partners: lowest computed barriers found (gas phase, electronic energies; relative to the pair in contact; products in contact; closed-shell steps only; machine-learned potential, ±3 kJ/mol)

ammonium: N.O=C(Cl)CC1=[S+]CC=C1, barrier 103 kJ/mol, ΔE 93 kJ/mol
cyanide: C#N.[O-]/C(Cl)=C/c1cccs1, barrier 27 kJ/mol, ΔE -28 kJ/mol
bromide: O=C(Cl)C/C(Br)=C\C=C/[S-], barrier 261 kJ/mol, ΔE 168 kJ/mol
acetate: CC(=O)OC(=O)Cc1cccs1.[Cl-], barrier 5 kJ/mol, ΔE -79 kJ/mol
acetylium: CC(=O)Cl.[O+]#CCc1cccs1, barrier 33 kJ/mol, ΔE -10 kJ/mol